Loss of hydrogen sulfide, calculated reaction energy and barrier (gas phase, electronic energies; products apart; closed-shell steps only; machine-learned potential, ±0.6 kcal/mol)

(reaction energy, barrier; kcal/mol)
CC(=N)C(Br)CCS → C=CC(Br)C(C)=N.S: 23.0, 77.1
C[C@H](N)N1N[C@H]1S → CC(N)N1C=N1.S: 32.9, 71.4
CC(O)(S)NCC(=O)O → CC(=O)NCC(=O)O.S: -8.4, 22.9
CC[C@](C)(S)[C@H](C)C(C)=O → C/C=C(/C)C(C)C(C)=O.S: 18.1, 63.5
SC1CCC1 → C1=CCC1.S: 26.2, 71.4
COC#CC(O)(F)S → COC#CC(=O)F.S: -3.4, 41.9